Loss of methanethiol: 6 computed examples (gas phase, no zero-point energy; products apart; closed-shell steps only; ±2 kJ/mol)

(barrier, reaction energy; kJ/mol)
- CSCC(O)(O)SC → CS.CSCC(=O)O: 155, -9
- C=C(C)CC(O)(O)SC → C=C(C)C=C(O)O.CS: 232, 75
- NC(O)(O)CS → CS.NC(=O)O: 346, -31
- OC(O)CS → CS.O=CO: 346, 17
- CSC(O)(O)CC#N → CS.N#CCC(=O)O: 166, 2
- CSC(O)(O)CCF → CS.OC(O)=CCF: 229, 85